Addition, calculated (gas phase, electronic energies; relative to separate molecules; closed-shell steps only; machine-learned potential)

(barrier, reaction energy; kJ/mol)
- B.C[Si](C)(C)c1ccccc1 → BC1C=C([Si](C)(C)C)C=CC1: 45 ± 3, -4 ± 3
- COC(=O)c1ccccc1.O → COC(=O)[C@H]1C=C[C@H](O)C=C1: 299 ± 2, 111 ± 2
- C=COC.Fc1ccccc1 → C=C(OC)C1C=CCC=C1F: 292 ± 3, 34 ± 3
- C=C(C)c1ccccc1.F → C=C(C)[C@H]1C=C[C@H](F)C=C1: 303 ± 4, 102 ± 3
- CS(=O)(=O)c1ccccc1.[SiH4] → CS(=O)(O[SiH3])=C1C=CC=CC1: 239 ± 3, 97 ± 3
- BO.Sc1ccccc1 → OBC1(S)C=CC=CC1: 167 ± 3, 1 ± 3
- O=[O+][O-].c1ccc(-c2ccccc2)cc1 → OOOc1ccccc1-c1ccccc1: 138 ± 9, -181 ± 3
- BC.c1ccc(-c2ccncc2)cc1 → CBC1(c2ccccc2)C=CNC=C1: 239 ± 4, -5 ± 4
- Cl.OB(O)c1ccccc1 → OB(O)C1=CC=CC(Cl)C1: 204 ± 3, 62 ± 3
- C=C1NC1(C)Br.CC(Cl)=C=O → C=C(Cl)C(=O)[C@@]1(C)N[C@@]1(C)Br: 168 ± 3, -190 ± 3